Calculated reaction energies (gas phase, electronic energies; products apart; closed-shell steps only)

C/N=C(\CO)C(C)(C)O

| product | reaction energy (kcal/mol) | kind |
|---|---|---|
| CNC1(CO)OC1(C)C | 11.0 ± 0.6 |  |
| C=NC(=C)C(C)(C)O.O | 11.7 ± 0.6 | loss of water |
| CNC1(C(C)(C)O)CO1 | 12.5 ± 0.6 |  |

C=C1CC=NNC1C

| product | reaction energy (kcal/mol) | kind |
|---|---|---|
| C=C1CCN=[NH+][C-]1C | 11.8 ± 0.6 | hydrogen shift |
| C=C(CC=N)C(C)=N | -8.7 ± 0.6 |  |
| CC=C1CC(N=N)C1 | 24.8 ± 0.6 | [3,3] sigmatropic shift |
| C/C=C(\C)CC=[N+]=[N-] | 15.2 ± 0.6 |  |
| C/C=C(/C)CC=[N+]=[N-] | 15.3 ± 0.6 |  |

C=N[SiH](C#COCS)OCN

| product | reaction energy (kcal/mol) | kind |
|---|---|---|
| C=N[SiH](C=C=O)OCN.C=S | -12.2 ± 0.8 |  |
| C=N.C=N[SiH](O)C#COCS | 15.8 ± 0.8 |  |
| C=N[SiH](C#CO)OCN.C=S | 18.6 ± 0.8 |  |
| [CH2-]/[NH+]=[Si](\C#COCS)OCN | 32.8 ± 0.8 | [1,2] hydrogen shift |

CCC(C)C(C)=C=NO

| product | reaction energy (kcal/mol) | kind |
|---|---|---|
| CCC(C)C(C)=C=[NH+][O-] | 20.4 ± 0.6 | [1,2] hydrogen shift |
| C=CCC.CC#CNO | 42.8 ± 0.6 |  |

C=C1CNC=C1Cl

| product | reaction energy (kcal/mol) | kind |
|---|---|---|
| N=CC(Cl)=C1CC1 | 25.2 ± 0.5 | [1,5] shift of a group |
| Cc1c[nH]cc1Cl | -21.9 ± 0.5 | [1,3] hydrogen shift |
| CC1=C(Cl)C=NC1 | -10.2 ± 0.5 | [1,5] hydrogen shift |
| ClC1=CN[C@@H]2C[C@H]12 | 11.2 ± 0.5 |  |

CN[C@@H](O)[C@H]1CN1

| product | reaction energy (kcal/mol) | kind |
|---|---|---|
| CN.O=CC1CN1 | 12.0 ± 0.5 | loss of methylamine |
| C/N=C/C1CN1.O | 7.8 ± 0.5 | loss of water |
| C[NH2+]C(O)[C-]1CN1 | 57.4 ± 0.5 | [1,3] hydrogen shift |
| CN/C(O)=C\CN | -16.5 ± 0.5 |  |

CN(C)C(C)(F)CN(O)CBr

| product | reaction energy (kcal/mol) | kind |
|---|---|---|
| C/C(=C/N(O)CBr)N(C)C.F | 19.2 ± 0.8 | loss of hydrogen fluoride |
| CN(C)C(C)(F)CN(Br)CO | -4.3 ± 0.8 |  |
| CN(C)C(C)(F)/C=N/CBr.O | -15.7 ± 0.8 | loss of water |
| CBr.CN(C)C(C)(F)CN=O | 31.1 ± 0.8 | loss of bromomethane |

CC1C=CCOC1

| product | reaction energy (kcal/mol) | kind |
|---|---|---|
| C=CCC(C)C=O | 1.4 ± 0.3 |  |
| C=C(C)/C=C\CO | 11.0 ± 0.3 |  |
| C.C1=CCOC=C1 | 15.7 ± 0.3 | loss of methane |
| C1C[C@@H]2C[C@@H]2CO1 | 9.0 ± 0.3 |  |